Easiest reactions found, calculated (electronic energies, gas phase; products apart; machine-learned potential, ±0.02 eV)

{"reactant": "CC(C)(NCN)[SiH2]Cl", "reactions_ev": [{"product": "CC1(C)NCN[SiH]1Cl.[H][H]", "barrier": 2.19, "reaction_energy": -0.03, "type": "loss of hydrogen"}, {"product": "CC(C)([NH2+]CN)[SiH-]Cl", "barrier": 2.33, "reaction_energy": 1.61, "type": "[1,3] hydrogen shift"}, {"product": "C=N.CC(C)(N)[SiH2]Cl", "barrier": 2.63, "reaction_energy": 0.93}, {"product": "C=NC(C)(C)[SiH2]Cl.N", "barrier": 2.65, "reaction_energy": 0.66, "type": "loss of ammonia"}, {"product": "CC(C)NCN[SiH2]Cl", "barrier": 2.8, "reaction_energy": -0.66}, {"product": "C=C(C)[SiH2]Cl.NCN", "barrier": 3.22, "reaction_energy": 0.86}, {"product": "CC(C)=N.NC[SiH2]Cl", "barrier": 3.64, "reaction_energy": 0.63}]}